Easiest reactions found, calculated (electronic energies, gas phase; products apart; machine-learned potential)

reactant: C=C(O)C1(C)COCCC1=C
product: C=C=O.CC1=C(C)COCC1
barrier: 45.6 ± 0.4 kcal/mol
reaction energy: 14.3 ± 0.5 kcal/mol

reactant: C=C(O)C1(C)COCCC1=C
product: C=C1CCOCC1(C)C(C)=O
barrier: 57.1 ± 0.4 kcal/mol
reaction energy: -11.6 ± 0.4 kcal/mol

reactant: C=C(O)C1(C)COCCC1=C
product: C=CC(=C)C(C)(CO)C(=C)O
barrier: 79.3 ± 0.4 kcal/mol
reaction energy: 15.2 ± 0.5 kcal/mol

reactant: C=C(O)C1(C)COCCC1=C
product: C=C1CCOCC1C.C=C=O
barrier: 95.2 ± 0.5 kcal/mol
reaction energy: 15.8 ± 0.4 kcal/mol


reactant: C/C(Cl)=C(\Br)C(F)=S
product: CC1(Cl)SC(F)=C1Br
barrier: 34.1 ± 2.1 kcal/mol
reaction energy: 5.6 ± 0.6 kcal/mol

reactant: C/C(Cl)=C(\Br)C(F)=S
product: C=C(Cl)/C(Br)=C(/F)S
barrier: 50.3 ± 0.6 kcal/mol
reaction energy: 8.7 ± 0.6 kcal/mol

reactant: C/C(Cl)=C(\Br)C(F)=S
product: CC(F)(Cl)C(Br)=C=S
barrier: 58.7 ± 0.6 kcal/mol
reaction energy: 5.3 ± 0.6 kcal/mol

reactant: C/C(Cl)=C(\Br)C(F)=S
product: C=C(Cl)/C(Br)=C(\F)S
barrier: 68.3 ± 0.6 kcal/mol
reaction energy: 9.1 ± 0.6 kcal/mol

reactant: C/C(Cl)=C(\Br)C(F)=S
product: C[C@@]1(Cl)C(=S)[C@@]1(F)Br
barrier: 69.0 ± 0.6 kcal/mol
reaction energy: 29.0 ± 0.6 kcal/mol

reactant: C/C(Cl)=C(\Br)C(F)=S
product: C=C=C(Br)C(F)=S.Cl
barrier: 77.1 ± 0.6 kcal/mol
reaction energy: 28.1 ± 0.6 kcal/mol

reactant: C/C(Cl)=C(\Br)C(F)=S
product: C/C(Cl)=C(/F)C(=S)Br
barrier: 79.4 ± 0.6 kcal/mol
reaction energy: 3.0 ± 0.6 kcal/mol